Easiest reactions found, calculated (gas phase, electronic energies; from a machine-learned potential, ±0.7 kcal/mol)

Start: C=C(O)C(C)/C(O)=N\CC

| product | barrier (kcal/mol) | reaction energy (kcal/mol) |
|---|---|---|
| C=C(O)C(C)C(=O)NCC | 35.6 | -17.5 |